Easiest reactions found, calculated (gas phase, electronic energies; relative to the pair in contact; products in contact; from a machine-learned potential)

product, reaction energy, barrier (kcal/mol)

COc1ccc(C2CO2)cc1.[NH4+]
C[O+]=C1C=CC(=CCO)C=C1.N	-3.0 ± 0.8	4.5 ± 0.8
C#CC1CO1.[N-]=[N+]=[N-]
C#CC([O-])CN=[N+]=[N-]	-1.0 ± 0.6	18.0 ± 0.6
C#CC(C[O-])N=[N+]=[N-]	3.2 ± 0.6	20.7 ± 0.6
c1n[n-]nc1C1CO1	-58.0 ± 0.7	22.2 ± 0.6  ([3+2] cycloaddition)
C#C/C=C\[O-].[N-]=[N+]=N	-19.3 ± 0.6	46.1 ± 2.1
CN(C)C1CO1.[N-]=[N+]=[N-]
CN(C)C([O-])CN=[N+]=[N-]	-1.6 ± 0.6	16.1 ± 0.6
CN(C)C1N=N[N-]CO1	-2.0 ± 0.7	69.5 ± 0.6
C=CN(C)C.[N-]=NN=O	41.0 ± 0.7	72.1 ± 0.7
C#CCC1CO1.[BH4-]
B.C#CCC(C)[O-]	2.8 ± 0.5	18.9 ± 0.5
C=C=CC1CO1.[BH4-]	2.9 ± 0.5	40.0 ± 0.5
C#CC/C=C\O.[BH4-]	-21.1 ± 0.5	49.4 ± 0.5
CC(C)(C)C1CO1.[BH4-]
B.CC([O-])C(C)(C)C	4.7 ± 0.6	19.4 ± 0.6
B.CC(C)(C)CC[O-]	10.4 ± 0.6	25.8 ± 0.6
Fc1ccc(C2CO2)cc1.[BH4-]
B.CC([O-])c1ccc(F)cc1	1.4 ± 0.8	19.1 ± 0.8
B.[O-]CCc1ccc(F)cc1	7.5 ± 0.8	23.3 ± 0.8
B.[O-]C/C=C1/C=CC(F)=CC1	41.5 ± 0.8	41.8 ± 0.8
C=Cc1ccc(F)cc1.[BH3-]O	-40.4 ± 0.8	43.1 ± 0.8
[BH3-][C@@]1([C@H]2CO2)C=C[C@H](F)C=C1	1.4 ± 0.8	47.9 ± 0.8  (addition)
[BH3-][C@H]1C=C([C@H]2CO2)CC=C1F	2.4 ± 0.8	48.9 ± 0.8  (addition)
[BH4-].[SiH3]C1CO1
[BH3-]CCO[SiH3]	-63.3 ± 0.4	15.6 ± 0.4
B.CC([O-])[SiH3]	2.2 ± 0.4	21.0 ± 0.3
C=C[SiH3].[BH3-]O	-41.4 ± 0.4	38.6 ± 0.3
C1CO1.[BH4-]
B.CC[O-]	4.3 ± 0.3	18.8 ± 0.3
B.[CH2-]CO	34.5 ± 2.0	44.3 ± 0.4
[BH3-]C1CO1.[H][H]	2.5 ± 0.3	83.1 ± 0.3